Reactions found by calculation (gas phase, electronic energies; reactants and products apart; ±0.8 kcal/mol)

CCC(=[CH2:1])[NH:2]Cl.O[C@H]1[C@@H](CCl)[NH:3]1>>CC/C([CH3:1])=[N:2]\Cl.O[C@H]1[C@@H](CCl)[NH:3]1
broken N2–H4, N3–H5; formed C1–H5, H4–N3
activation energy 28.2 kcal/mol, ΔE = -12.4 kcal/mol

CC[C:2](NCl)=[CH2:1].ClC[C@H]1N[C@H]1[OH:3]>>CC[C@@H:2](NCl)[CH2:1][O:3][C@@H]1N[C@@H]1CCl
broken O3–H4; formed C1–O3, C2–H4
activation energy 63.1 kcal/mol, ΔE = -13.3 kcal/mol